Reactions found by calculation (electronic energies, gas phase; reactants and products apart; ±0.03 eV)

OC[CH:1]=[O:2].c1ccc([NH2:3])cc1>>OC[CH:1]([OH:2])[NH:3]c1ccccc1
broken N3–H4; formed C1–N3, O2–H4
Ea = 1.34 eV, ΔE -0.56 eV

OC[CH:1]=[O:2].c1cc[cH:4]c([NH2:3])c1>>OC[CH2:1][O:2][CH:4]1C=CC=CC1=[NH:3]
broken N3–H5; formed C1–H5, O2–C4
Ea = 2.78 eV, ΔE 1.06 eV

Nc1ccc[cH:2][cH:3]1.O=CC[OH:1]>>NC1=CC=C[CH:2]([O:1]CC=O)[CH2:3]1
broken O1–H4; formed O1–C2, H4–C3
Ea = 2.82 eV, ΔE 0.81 eV

Nc1cc[cH:3][cH:2]c1.O=CC[OH:1]>>NC1=C[CH2:2][CH:3]([O:1]CC=O)C=C1
broken O1–H4; formed O1–C3, H4–C2
Ea = 3.10 eV, ΔE 0.95 eV

N[c:3]1ccc[cH:4]c1.OC[CH:1]=[O:2]>>N[C@@:3]1([C@@H:1](CO)[OH:2])C=CC=[C:4]=C1
broken C4–H5; formed C1–C3, O2–H5
Ea = 4.21 eV, ΔE 2.80 eV

* * *

C#CC[OH:1].O[BH2:2]>>C#CC[O:1][BH:2]O.[H:3][H:4]
broken O1–H3, B2–H4; formed O1–B2, H3–H4
Ea = 0.98 eV, ΔE -1.24 eV

OC[C:1]#[CH:2].O[BH2:3]>>OC/[CH:1]=[CH:2]\[BH:3]O
broken B3–H4; formed C1–H4, C2–B3
Ea = 1.69 eV, ΔE -2.16 eV

B[OH:3].OC[C:1]#[CH:2]>>B[O:3][C:1](CO)=[CH2:2]
broken O3–H4; formed C1–O3, C2–H4
Ea = 2.14 eV, ΔE -1.29 eV